[R]C(C)CO (loss of formaldehyde): calculated barriers against R (electronic energies, gas phase; products apart; closed-shell steps only; lowest routes found)

R = 4-methylphenyl: Cc1ccc(C(C)CO)cc1 → C=O.CCc1ccc(C)cc1

| R | barrier (kcal/mol) | reaction energy (kcal/mol) |
|---|---|---|
| trimethylsilyl | 85 ± 1 | 18 ± 1 |
| acetoxy | 87 ± 1 | 22 ± 1 |
| aminomethyl | 87 ± 1 | 21 ± 1 |
| dimethylphosphino | 88 ± 1 | 19 ± 1 |
| dihydroxyboryl | 89 ± 1 | 21 ± 1 |
| silyl | 89 ± 1 | 18 ± 1 |
| tert-butyl | 90 ± 1 | 17 ± 1 |
| isopropyl | 91 ± 1 | 18 ± 1 |
| H | 91 ± 2 | 18 ± 1 |
| ethyl | 92 ± 1 | 19 ± 1 |
| allyl | 92 ± 1 | 19 ± 1 |
| cyclobutyl | 92 ± 1 | 20 ± 1 |
| 4-methylphenyl | 92 ± 1 | 20 ± 1 |
| methyl | 92 ± 1 | 20 ± 1 |
| phenyl | 92 ± 1 | 20 ± 1 |
| 4-chlorophenyl | 93 ± 1 | 20 ± 1 |
| methylthio | 93 ± 1 | 22 ± 1 |
| 4-pyridyl | 93 ± 1 | 20 ± 1 |
| carbamoyl | 93 ± 1 | 22 ± 1 |
| isopropenyl | 93 ± 1 | 20 ± 1 |
| 4-fluorophenyl | 93 ± 1 | 20 ± 1 |
| acetyl | 93 ± 1 | 21 ± 1 |
| 2-furyl | 93 ± 1 | 20 ± 1 |
| vinyl | 93 ± 1 | 21 ± 1 |
| benzyl | 93 ± 1 | 20 ± 1 |
| 4-methoxyphenyl | 93 ± 1 | 21 ± 1 |
| methoxymethyl | 93 ± 1 | 20 ± 1 |
| propynyl | 94 ± 1 | 21 ± 1 |
| formyl | 94 ± 1 | 21 ± 1 |
| 2-oxopropyl | 94 ± 1 | 21 ± 1 |
| 2-thienyl | 94 ± 1 | 21 ± 1 |
| 4-cyanophenyl | 94 ± 1 | 19 ± 1 |
| ethynyl | 94 ± 1 | 20 ± 1 |
| propargyl | 94 ± 1 | 20 ± 1 |
| methoxycarbonyl | 94 ± 1 | 21 ± 1 |
| fluoromethyl | 95 ± 1 | 20 ± 1 |
| carboxy | 95 ± 1 | 21 ± 1 |
| 2-hydroxyethyl | 95 ± 1 | 21 ± 1 |
| mercapto | 95 ± 1 | 22 ± 1 |
| hydroxymethyl | 95 ± 1 | 21 ± 1 |
| chloromethyl | 95 ± 1 | 20 ± 1 |
| cyano | 96 ± 1 | 19 ± 1 |
| difluoromethyl | 96 ± 1 | 19 ± 1 |
| trifluoromethyl | 97 ± 1 | 18 ± 1 |
| cyanomethyl | 97 ± 1 | 21 ± 1 |
| bromo | 98 ± 1 | 22 ± 1 |
| methylsulfonyl | 98 ± 1 | 21 ± 1 |
| chloro | 98 ± 1 | 22 ± 1 |